Easiest reactions found, calculated (gas phase, no zero-point energy; products apart; closed-shell steps only; from a machine-learned potential, ±3 kJ/mol)

CC#CC1OC=NOC1=O
1. CC1=C=CC(=O)ON1C=O; barrier 191 kJ/mol, energy change 59 kJ/mol  ([3,3] sigmatropic shift)
2. CC#CC1OC1=O.N=C=O; barrier 274 kJ/mol, energy change -59 kJ/mol  (loss of isocyanic acid)
3. CC#CC(=C=O)O/C=N\O; barrier 332 kJ/mol, energy change 143 kJ/mol
4. Cc1cc2c(o1)ON=CO2; barrier 334 kJ/mol, energy change -32 kJ/mol